Isomers by computed energy, kJ/mol (gas phase, no zero-point energy; best shapes found; from a machine-learned potential, ±3 kJ/mol)

CO[C@H](N)[C@@H](C)C#N < CC1(N)COCC1=N < COCC(C)(N)C#N
0, 15, 18

CC[C@H](C)[C@@H]1P(C)[C@]1(C)O < CC/C(C)=C/C(C)(O)PC < CC/C(C)=C/C(C)=[PH](C)O
0, 16, 27

C=C(C)C(C)N=C=O < C[C@H]1C[C@]1(C)OC#N < C[C@H]1[C@@H]2C(=N)O[C@]12C < C[C@]12C[C@@]1(C)N[C]O2
0, 131, 139, 184

N=C1COCC1(N)C(F)(F)F < COC(N)(C#N)CC(F)(F)F < CNC(C#N)(CO)C(F)(F)F < COCC(N)(C#N)C(F)(F)F
0, 2, 12, 30

C=C(S)c1cc[nH]c1Br < C=C(S)C1=CC=NC1Br < C=C(S)C1=C(Br)N=CC1 < CC(=S)[C@]12C[C@H]1N=C2Br < C=C(S)[C@]12C[C@H]1N=C2Br
0, 51, 61, 204, 234

C/N=C(/N)NC(=O)C#CNC < C=NN/C(N)=C(\O)C#CNC < CNC#CC(=O)C1(N)NN1C ≈ CN=C=C=C(O)C1(N)NN1C
0, 181, 222, 222

CN/N=C(/CS)CSN < C/N=N/C(CS)CSN < C=NNC(CS)CSN < C/[NH+]=N/C(C[S-])CSN
0, 7, 15, 105

CC#CC(=O)C(C)=S < C=C=C=C(O)C(C)=S < C=C1SC1(O)C#CC
0, 37, 87

C/C=C\C(=O)C(N)N < NC(N)C1=CCCO1 < N[C@H]1N[C@]12CCCO2
0, 14, 66

C/N=N/CB(O)O < C=NNCB(O)O < CN/N=C\B(O)O
0, 3, 4